Calculated reactions and barriers (gas phase, electronic energies; relative to separate molecules; products apart, ions in contact)

C=C(CC)[NH:1]C.[Cl:2][CH:3]1[O:4][CH2:5][O:6][O:7]1>>C=C(CC)[NH2+:1]C.[C:3](=[O:4])=[O:7].[CH2:5]=[O:6].[Cl-:2]
broken Cl2–C3, C3–H8, O4–C5, O6–O7; formed N1–H8
reaction energy -385 ± 4 kJ/mol, barrier 139 ± 10 kJ/mol

* * *

CC(CC/C=[CH:2]\[Cl:3])[NH2:1]>>CC1CCC=[CH:2][NH:1]1.[ClH:3]
broken N1–H4, C2–Cl3; formed N1–C2, Cl3–H4
reaction energy -13 ± 2 kJ/mol, barrier 172 ± 2 kJ/mol

Cl/C=C\CC[CH:2]([CH3:1])[NH2:3]>>Cl/C=C\CC[CH:2]=[CH2:1].[NH3:3]
broken C1–H4, C2–N3; formed N3–H4
reaction energy 71 ± 2 kJ/mol, barrier 303 ± 2 kJ/mol

C[CH:1]([NH2:2])[CH2:3]C/C=C\Cl>>C/[CH:1]=[CH:3]\C/C=C\Cl.[NH3:2]
broken C1–N2, C3–H4; formed N2–H4
reaction energy 67 ± 2 kJ/mol, barrier 304 ± 2 kJ/mol

CC(N)CC/[CH:1]=[CH:2]\[Cl:3]>>CC(N)CC[C:1](=[CH2:2])[Cl:3]
broken C1–H4, C2–Cl3; formed C1–Cl3, C2–H4
reaction energy -7 ± 2 kJ/mol, barrier 373 ± 3 kJ/mol

C[CH:1]([NH2:2])[CH2:3]C/C=C\Cl>>C[CH:1]=[NH:2].Cl/C=C\C[CH3:3]
broken C1–C3, N2–H4; formed C3–H4
reaction energy 75 ± 2 kJ/mol, barrier 430 ± 2 kJ/mol